Isomers by computed energy, kcal/mol (gas phase, electronic energies; best shapes found; from a machine-learned potential, ±0.7 kcal/mol)

C[C@@H]1CN(CO)[C@](C)(F)C1  0.0
CC(C)(F)N1CCCOC1  12.1
C=CCN(CO)C(C)(C)F  25.3

CCC(C)(C)OS(=O)(=O)O  0.0
CC(C)(CO)CS(=O)(=O)O  0.1
CC(C)(C)COS(=O)(=O)O  1.1
COS(=O)(=O)OCC(C)C  12.4
CC(C)(C)C[OH+]S(=O)(=O)[O-]  16.2
CC1(C)COS(=O)(O)(O)C1  42.1

O=C1CC(CS)=C(Br)CN1  0.0
C[C@@]1([C@H](Br)CN=C=O)CS1  8.0
C/C(CS)=C(/Br)CN=C=O  14.2
C=C(Br)C(C)(CS)N=C=O  14.4

O=[N+]=C=C([O-])C1=CCC1O  0.0
O=N/C=C1\OC2=CCC2O1  26.5
[O-][N+]#C[C@@H]1OC2=CC[C@@H]2O1  30.5
C/C=C(\C=O)OC#CN=O  41.9
O=CC/C=C/OC#CN=O  43.8
C=C/C(=C/O)OC#CN=O  47.9
C=C/C(=C\O)OC#CN=O  49.9
O=NC#COC1=CCC1O  58.5